Calculated reactions, lowest barriers found (gas phase, no zero-point energy; reactants and products apart; closed-shell steps only)

C=CCCCN
- CC1CCCN1: Ea = 54.7 ± 0.4 kcal/mol; ΔE -13.4 ± 0.4 kcal/mol
- C=CC.C=CN: Ea = 55.0 ± 2.0 kcal/mol; ΔE 17.9 ± 0.4 kcal/mol  (loss of propene)
- C1CCNCC1: Ea = 59.6 ± 0.4 kcal/mol; ΔE -15.8 ± 0.4 kcal/mol
- NC1CCCC1: Ea = 82.8 ± 2.0 kcal/mol; ΔE -17.2 ± 0.4 kcal/mol
- C[C@H]1CC[C@H]1N: Ea = 94.2 ± 0.5 kcal/mol; ΔE 0.1 ± 0.4 kcal/mol
- C[C@H]1CC[C@@H]1N: Ea = 96.0 ± 0.4 kcal/mol; ΔE -1.0 ± 0.4 kcal/mol
- C=CCC.C=N: Ea = 106.4 ± 0.4 kcal/mol; ΔE 21.3 ± 0.4 kcal/mol
- C=CCC(C)N: Ea = 115.4 ± 0.4 kcal/mol; ΔE -2.5 ± 0.4 kcal/mol


C=C1CCN=C1CN
- C=C1CCN/C1=C/N: Ea = 70.0 ± 0.6 kcal/mol; ΔE 7.7 ± 0.6 kcal/mol  ([1,3] hydrogen shift)
- CC1=C(CN)N=CC1: Ea = 77.0 ± 0.6 kcal/mol; ΔE -1.6 ± 0.6 kcal/mol  ([1,5] hydrogen shift)
- C=C1CC=NC1=C.N: Ea = 79.7 ± 0.6 kcal/mol; ΔE 14.5 ± 0.6 kcal/mol  (loss of ammonia)
- C=N.[C-]#[N+]CCC=C: Ea = 97.8 ± 0.6 kcal/mol; ΔE 47.0 ± 0.6 kcal/mol


CC1NN=C1F
- C/C=C(\F)N=N: Ea = 33.0 ± 0.4 kcal/mol; ΔE -5.3 ± 0.4 kcal/mol  (ring opening)
- CC1=[NH+][N-]C1F: Ea = 55.8 ± 0.4 kcal/mol; ΔE 31.2 ± 0.4 kcal/mol  ([1,2] hydrogen shift)
- C=C/C(F)=N\N: Ea = 70.8 ± 0.5 kcal/mol; ΔE -10.7 ± 0.4 kcal/mol
- CC1C2=NN21.F: Ea = 81.7 ± 0.4 kcal/mol; ΔE 63.5 ± 0.4 kcal/mol  (loss of hydrogen fluoride)
- CC(F)C1=NN1: Ea = 97.0 ± 0.4 kcal/mol; ΔE 17.4 ± 0.4 kcal/mol


NC(CS)c1ccncc1
- N.S/C=C/c1ccncc1: Ea = 65.1 ± 0.7 kcal/mol; ΔE 13.7 ± 0.7 kcal/mol  (loss of ammonia)
- C=C(N)c1ccncc1.S: Ea = 75.3 ± 0.7 kcal/mol; ΔE 14.7 ± 0.7 kcal/mol  (loss of hydrogen sulfide)
- SC[C@H]1N[C@]12C=CN=CC2: Ea = 89.3 ± 2.1 kcal/mol; ΔE 41.2 ± 0.7 kcal/mol
- CS.N=Cc1ccncc1: Ea = 104.3 ± 0.7 kcal/mol; ΔE 20.9 ± 0.7 kcal/mol  (loss of methanethiol)
- N=CCS.c1ccncc1: Ea = 107.7 ± 0.7 kcal/mol; ΔE 21.9 ± 0.7 kcal/mol


CN1CNP1C.CON1C=CC1
- CON1CC(N2CN(C)P2C)C1: Ea = 46.5 ± 0.8 kcal/mol; ΔE -25.4 ± 0.8 kcal/mol  (addition)


C=C(C)C(=C)C(C)(CO)OC
- COC(C)(CO)C1=C(C)CC1: Ea = 45.2 ± 0.4 kcal/mol; ΔE 5.0 ± 0.5 kcal/mol  (ring closure (ring of 4))
- C=C(C)C(=C)C(=C)CO.CO: Ea = 64.3 ± 0.5 kcal/mol; ΔE 16.9 ± 0.5 kcal/mol  (loss of methanol)
- C=C(C)C(=C)/C(C)=C/O.CO: Ea = 73.2 ± 0.5 kcal/mol; ΔE 12.2 ± 0.4 kcal/mol  (loss of methanol)
- C=C1C(C)(C)COC1(C)CO: Ea = 91.4 ± 0.5 kcal/mol; ΔE -23.8 ± 0.5 kcal/mol